Calculated reactions, lowest barriers found (electronic energies, gas phase; reactants and products apart; ±0.02 eV)

# O=C1CNC(=O)S1
- O=C1CN=C(O)S1: barrier 2.18 eV, ΔE = 0.47 eV
- O=C=NCC(=O)S: barrier 2.65 eV, ΔE = 0.65 eV
- O=C=NCC(O)=S: barrier 3.00 eV, ΔE = 0.81 eV
- O=C1NCC(=S)O1: barrier 3.01 eV, ΔE = 0.37 eV
- O=C=CNC(=O)S: barrier 3.01 eV, ΔE = 1.49 eV
- N=C=O.S=C1CO1: barrier 3.21 eV, ΔE = 2.54 eV
- O=c1[nH]cc(O)s1: barrier 3.26 eV, ΔE = 0.67 eV
- CN=C=O.O=C=S: barrier 4.56 eV, ΔE = 0.33 eV
# ClC1CC=NS1.O=C1C/C1=C/Cl
- O=C1C=C1[C@@H](Cl)N1CC[C@@H](Cl)S1: barrier 1.73 eV, ΔE = -0.69 eV
- OC1=C([C@@H](Cl)[C@]2(Cl)CC=NS2)C1: barrier 2.66 eV, ΔE = -0.74 eV
- OC1=C([C@@H](Cl)[C@@]2(Cl)CC=NS2)C1: barrier 2.73 eV, ΔE = -0.61 eV